Calculated barriers (electronic energies, gas phase; relative to separate molecules; from a machine-learned potential, ±0.6 kcal/mol)

# NCN=C=S.O=CO
- NCNC(=S)OC=O: Ea = 18.5 kcal/mol
- NC/N=C(\O)SC=O: Ea = 51.8 kcal/mol

---

# CN=C=S.O=CO
- C/N=C(/S)OC=O: Ea = 26.0 kcal/mol
- CN1C(=S)OC1O: Ea = 41.5 kcal/mol
- C/N=C(\O)SC=O: Ea = 50.9 kcal/mol